Isomers, calculated energies in eV (gas phase, electronic energies; best shapes found; machine-learned potential, ±0.03 eV)

isomer,energy
C[C@]1(F)CN=C(F)[C@@H](N)C1=O,0.00
C[C@]1(F)CN[C@@]2(F)N[C@H]2C1=O,0.75
CC1(F)CNC(F)=[NH+]C=C1[O-],1.22

---

isomer,energy
C/C=C1/CC(=O)SC(CC)C1,0.00
C/C=C(\C=C\CC)CC(O)=S,0.78
C/C=C/C/C(=C\C)CC(O)=S,0.91
C/C=C(\C=C/CC)CC(O)=S,0.98
C/C=C(/CC=O)CC(=S)CC,1.09